Calculated reactions, lowest barriers found (electronic energies, gas phase; reactants and products apart)

product, barrier, reaction energy (kcal/mol)

# N=C(O)C1(Cl)C=C1S
N/C(O)=C(\Cl)C=C=S	26 ± 1	-16 ± 1
Cl.N=C(O)C1=CC1=S	28 ± 1	+12 ± 1  (loss of hydrogen chloride)
NC(=O)C1(Cl)C=C1S	38 ± 1	-13 ± 1  ([1,3] hydrogen shift)
N=C(O)C(Cl)C=C=S	55 ± 1	-21 ± 1

# C/C(O)=C1/SCC1C
CC(=O)[C@@]1(S)C[C@@H]1C	43 ± 2	-3 ± 1
C/C([O-])=C1/[SH+]CC1C	44 ± 1	+39 ± 1  ([1,4] hydrogen shift)
C=C=C1SCC1C.O	83 ± 1	+31 ± 1  (loss of water)

# CC(C)(C=N)[C@@H](P)[C@@H](O)[SiH3]
CC(C)=CN.OC([SiH3])C=P	42 ± 1	+17 ± 1
CC1(C)[C@@H](N)P[C@H]1[C@@H](O)[SiH3]	72 ± 1	-7 ± 1
C[C@](C=N)(C[SiH3])[C@@H](P)CO	84 ± 1	-5 ± 1
CC(C)(C=N)CP.O=C[SiH3]	89 ± 1	+15 ± 1
C#N.CC(C)[C@@H](P)[C@@H](O)[SiH3]	102 ± 1	+8 ± 1  (loss of hydrogen cyanide)

# C#CC1=CC1O.CC(O)C(Br)Br
C#C[C@@]1(O[C@H](C)C(Br)Br)C[C@@H]1O	49 ± 1	-31 ± 1  (addition)
C[C@@H](OC=C=C1C[C@@H]1O)C(Br)Br	55 ± 1	-24 ± 1  (addition)